COCOC(F)(F)F with 6 partners: lowest computed barriers found (gas phase, electronic energies; relative to the pair in contact; products in contact; ±0.6 kcal/mol)

| partner | products | barrier (kcal/mol) | reaction energy (kcal/mol) |
|---|---|---|---|
| methoxide | COCOC.[O-]C(F)(F)F | 9.9 | -44.3 |
| fluoride | COCF.[O-]C(F)(F)F | 9.7 | -27.2 |
| chloride | COCCl.[O-]C(F)(F)F | 14.2 | -0.9 |
| bromide | COCBr.[O-]C(F)(F)F | 15.5 | 5.1 |
| methoxymethyl cation | C=O.C=[O+]C.CF.O=C(F)F | 53.6 | 13.1 |
| hydroxide | CO[CH-]OC(F)(F)F.O | 6.7 | 4.2 |